Calculated reaction energies (gas phase, no zero-point energy; products apart; ±0.6 kcal/mol)

Reactant: COC(C=S)/C=C(/N)Cl
Product: C=O.N/C(Cl)=C/C=C/S
Reaction energy: 5 kcal/mol

Reactant: COC(C=S)/C=C(/N)Cl
Product: C=O.N/C(Cl)=C/C=C\S
Reaction energy: 4 kcal/mol

Reactant: COC(C=S)/C=C(/N)Cl
Product: CO[C@H]1[C@@H](S)[C@@H]1C(=N)Cl
Reaction energy: -1 kcal/mol

Reactant: COC(C=S)/C=C(/N)Cl
Product: COC1(/C=C(/N)Cl)CS1
Reaction energy: -5 kcal/mol

Reactant: COC(C=S)/C=C(/N)Cl
Product: C=O.NC(Cl)/C=C/C=S
Reaction energy: 5 kcal/mol

Reactant: COC(C=S)/C=C(/N)Cl
Product: C=O.NC(Cl)/C=C\C=S
Reaction energy: 7 kcal/mol

Reactant: COC(C=S)/C=C(/N)Cl
Product: COC(C=S)CC(=N)Cl
Reaction energy: -8 kcal/mol

Reactant: O=C(C#CO)CPCO
Product: O=C=C=C(O)CPCO
Reaction energy: -17 kcal/mol

Reactant: O=C(C#CO)CPCO
Product: C=PCC(=O)C#CO.O
Reaction energy: 9 kcal/mol

Reactant: O=C(C#CO)CPCO
Product: O=C=CC(=O)CPCO
Reaction energy: -41 kcal/mol

Reactant: O=C(C#CO)CPCO
Product: C=O.O=C(C#CO)CP
Reaction energy: 20 kcal/mol

Reactant: C=C=CC(C)SC(=C)C
Product: C=C(/C=C/C)CC(C)=S
Reaction energy: -20 kcal/mol

Reactant: C=C=CC(C)SC(=C)C
Product: C=C(/C=C\C)CC(C)=S
Reaction energy: -15 kcal/mol

Reactant: C=C=CC(C)SC(=C)C
Product: C=C=CC=C.CC(C)=S
Reaction energy: 17 kcal/mol

Reactant: C=C=CC(C)SC(=C)C
Product: C=C=C=CC.CC(C)=S
Reaction energy: 26 kcal/mol

Reactant: C=C=C=C1OCC1(C)N
Product: C=CC#COCC(C)=N
Reaction energy: -2 kcal/mol

Reactant: C=C=C=C1OCC1(C)N
Product: C=CC#COCC(=C)N
Reaction energy: 1 kcal/mol

Reactant: C=C=C=C1OCC1(C)N
Product: CC#C[C@]12N[C@@]1(C)CO2
Reaction energy: 7 kcal/mol

Reactant: C=C=C=C1OCC1(C)N
Product: CC#C[C@]12C[C@@]1(N)CO2
Reaction energy: 7 kcal/mol

Reactant: C=C=C=C1OCC1(C)N
Product: CC#C[C@]12O[C@H]1[C@@]2(C)N
Reaction energy: 25 kcal/mol